Retro-[4+2] cycloaddition, calculated (gas phase, no zero-point energy; products apart; closed-shell steps only; ±0.7 kcal/mol)

reaction energy in kcal/mol
- CCn1nco[pH]o1 → CC/N=N/C=O.O=P: 15.2
- C/N=C(\F)C1=NCN=C=N1 → C/N=C(\F)C#N.C=NC#N: -8.9
- COCC1(C)C=NC=C=N1 → C#C/N=C(\C)COC.C#N: -1.2
- CC#COC1=C=CCC=N1 → C#N.C=CC#COC#CC: 13.3
- CC1C=NOP(SF)S1 → C/C=C/N=O.FSP=S: 44.8
- CN1CCN=C=C1ON → C=NC.C=NC#CON: 35.5
- CCC1=C[C@@H](O)[C@@H](F)CO1 → C=CF.CCC(=O)/C=C/O: 23.5
- CCC1=C[C@@H](O)[C@@H](F)CO1 → C=CF.CCC(=O)/C=C\O: 15.0
- C=C1SC(C)SC=C1Br → C=C=C(Br)C=S.CC=S: 56.6
- CC(=O)C1=NCN=C(Cl)C1F → C=N/C(=C/F)C(C)=O.N#CCl: 41.3
- O=C1CNC=C(O)N1 → C=C=O.N=CC(=N)O: 29.3
- CC1=C(C)C(C)(F)NCC1 → C=C(C)/C(C)=C(\C)F.C=N: 45.9